Reactions found by calculation (gas phase, no zero-point energy; products apart, ions in contact; ±0.6 kcal/mol)

C[C@@H]([NH2:1])[C@@:2](C)(C=O)[Cl:3]>>C[C@H]1[NH2+:1][C@@:2]1(C)C=O.[Cl-:3]
broken C2–Cl3; formed N1–C2
activation energy 37.1 kcal/mol, ΔE = 33.9 kcal/mol

C[C@@H:1]([NH2:2])[C@:3](C)(Cl)C=[O:4]>>C/[C:3](Cl)=C\[OH:4].C[CH:1]=[NH:2]
broken C1–C3, N2–H5; formed O4–H5
activation energy 40.5 kcal/mol, ΔE = 29.1 kcal/mol

C[C@H]([C@](C)(Cl)[CH:2]=[O:3])[NH2:1]>>C[C@@H]1[C@](C)(Cl)[C@H:2]([OH:3])[NH:1]1
broken N1–H4; formed N1–C2, O3–H4
activation energy 50.3 kcal/mol, ΔE = 8.3 kcal/mol

C[C@@H](N)[C@:1](C=O)([CH3:2])[Cl:3]>>CC(N)[C:1](C=O)=[CH2:2].[ClH:3]
broken C1–Cl3, C2–H4; formed Cl3–H4
activation energy 54.0 kcal/mol, ΔE = 16.8 kcal/mol